Substituent effects on [R]C1CO1 with methanethiolate, calculated (gas phase, no zero-point energy; relative to the pair in contact; lowest routes found; machine-learned potential)

R = 2-furyl: C[S-].c1coc(C2CO2)c1 → CSC(C[O-])c1ccco1

| R | barrier (kcal/mol) | reaction energy (kcal/mol) |
|---|---|---|
| H | 11.0 ± 0.4 | -12.6 ± 0.3 |
| 2-furyl | 15.3 ± 0.7 | -8.0 ± 0.7 |
| 4-chlorophenyl | 15.5 ± 0.8 | -8.7 ± 0.8 |
| difluoromethyl | 15.9 ± 0.6 | -9.8 ± 0.6 |
| cyanomethyl | 16.0 ± 0.6 | -11.3 ± 0.6 |
| 4-fluorophenyl | 16.5 ± 0.8 | -9.3 ± 0.8 |
| 2-thienyl | 16.6 ± 0.7 | -12.6 ± 0.7 |
| vinyl | 19.0 ± 0.5 | -9.2 ± 0.5 |
| bromo | 20.5 ± 0.4 | -16.0 ± 0.4 |